Calculated reaction energies (gas phase, electronic energies; products apart; from a machine-learned potential, ±0.03 eV)

NCO/C(S)=C(/O)CS

| product | reaction energy (eV) | kind |
|---|---|---|
| C=N.O=C(S)C(O)CS | +0.09 |  |
| NC[OH+]/C([S-])=C(/O)CS | +1.33 | [1,3] hydrogen shift |
| C=N.O/C(S)=C(/O)CS | +0.80 |  |
| NCO[C@H](S)[C@]1(O)CS1 | -0.05 |  |